Calculated reaction path (gas phase, electronic energies; ±0.7 kcal/mol)

C=NC1CCCNO1 → CNC1CCC=NO1

18
reactant, positions in Å
C 0.11 2.34 -0.83
N 0.91 1.39 -0.58
C 0.68 0.64 0.66
C 1.18 -0.80 0.54
C 0.01 -1.75 0.30
C -1.01 -1.02 -0.56
N -1.61 0.05 0.23
O -0.66 0.66 1.13
H 0.27 2.93 -1.73
H -0.72 2.61 -0.18
H 1.23 1.17 1.44
H 1.71 -1.07 1.45
H 1.89 -0.85 -0.29
H 0.34 -2.66 -0.19
H -0.46 -2.02 1.24
H -0.50 -0.65 -1.46
H -1.82 -1.67 -0.87
H -1.88 0.81 -0.40

18
transition state, 45.6 kcal/mol above the reactant
C -0.33 2.01 -0.85
N 0.73 1.16 -0.66
C 0.70 0.60 0.65
C 1.22 -0.83 0.67
C 0.05 -1.74 0.27
C -0.94 -0.91 -0.54
N -1.59 0.10 0.27
O -0.69 0.55 1.18
H -0.33 2.50 -1.82
H -0.56 2.67 -0.00
H 1.19 1.27 1.36
H 1.59 -1.08 1.66
H 2.04 -0.90 -0.03
H 0.40 -2.58 -0.34
H -0.45 -2.14 1.15
H -0.32 -0.39 -1.31
H -1.73 -1.48 -1.03
H -1.31 1.32 -0.72

18
product, -16.5 kcal/mol relative to the reactant
C 0.01 2.25 -1.03
N 0.56 0.93 -0.72
C 0.36 0.53 0.64
C 0.91 -0.86 0.89
C 0.09 -1.85 0.07
C -1.35 -1.46 0.09
N -1.87 -0.39 0.55
O -1.02 0.58 1.07
H 0.24 2.49 -2.06
H 0.49 2.99 -0.39
H 0.83 1.27 1.28
H 0.80 -1.08 1.95
H 1.97 -0.91 0.63
H 0.44 -1.89 -0.97
H 0.19 -2.86 0.46
H 0.19 0.24 -1.36
H -2.09 -2.15 -0.30
H -1.07 2.31 -0.87

Bond lengths, start to saddle to product (Å; atoms in order): C6-H16 1.10, 1.12, 2.71; N7-H18 1.02, 1.60, 3.15; C1-H18 2.55, 1.20, 1.09; N2-H16 2.63, 1.98, 1.01


CC1=C(C(=O)N=S)C1 → CC12CC1=C([O-])N=[S+]2 (ring closure (ring of 5))

13
reactant, positions in Å
C -0.69 1.03 1.45
C -0.48 -0.05 0.47
C 0.06 -0.51 -0.62
C 0.92 -0.29 -1.77
O 1.13 -1.06 -2.66
N 1.48 1.04 -1.80
S 2.94 1.20 -1.24
C -0.87 -1.45 0.08
H -0.14 1.93 1.17
H -1.75 1.26 1.51
H -0.37 0.70 2.43
H -1.86 -1.63 -0.33
H -0.45 -2.29 0.63

13
transition state, 18.9 kcal/mol above the reactant
C -0.54 1.10 1.33
C -0.18 0.06 0.34
C -0.35 -0.38 -0.92
C 0.55 -0.28 -2.06
O 0.53 -0.82 -3.13
N 1.62 0.67 -1.71
S 2.02 0.74 -0.21
C -0.52 -1.41 0.16
H -0.39 2.11 0.94
H -1.60 0.99 1.59
H 0.04 0.98 2.25
H -1.52 -1.74 0.44
H 0.27 -2.14 0.30

13
product, -7.6 kcal/mol relative to the reactant
C -0.64 1.05 1.33
C 0.09 0.27 0.28
C -0.44 -0.31 -0.97
C 0.55 -0.29 -2.07
O 0.34 -0.60 -3.22
N 1.81 0.14 -1.61
S 1.75 0.65 -0.08
C -0.32 -1.27 0.09
H -0.71 2.10 1.04
H -1.65 0.67 1.44
H -0.14 0.98 2.29
H -1.14 -1.45 0.78
H 0.42 -2.06 0.02

Changing bonds at start, saddle and product (Å; atoms numbered as listed): C2-S7 4.02, 2.37, 1.74


C=C(N)/C(=C/C)C1CN1C → C=NC/C=C(\CC)C(=C)N

24
reactant, positions in Å
C -0.07 2.02 -1.77
C 0.56 0.91 -1.34
N 1.92 0.68 -1.56
C -0.14 -0.19 -0.64
C -1.39 -0.54 -0.99
C -2.21 -1.66 -0.42
C 0.67 -0.96 0.36
C 0.23 -1.20 1.75
N 1.34 -0.29 1.49
C 1.01 1.11 1.72
H 0.47 2.79 -2.29
H -1.12 2.16 -1.59
H 2.38 0.18 -0.81
H 2.44 1.52 -1.79
H -1.85 0.02 -1.79
H -2.46 -2.37 -1.20
H -3.15 -1.27 -0.02
H -1.69 -2.19 0.38
H 1.30 -1.72 -0.08
H -0.71 -0.74 2.05
H 0.48 -2.13 2.25
H 1.67 1.74 1.12
H 1.18 1.33 2.77
H -0.03 1.36 1.47

24
transition state, 34.6 kcal/mol above the reactant
C 0.82 1.63 -2.15
C 0.98 0.35 -1.77
N 1.80 -0.55 -2.46
C 0.24 -0.24 -0.62
C -1.11 0.11 -0.43
C -2.14 -0.81 0.19
C 1.00 -0.82 0.38
C 0.59 -1.03 1.80
N 0.82 0.39 2.00
C -0.33 1.11 1.93
H 1.35 2.03 -3.00
H 0.17 2.29 -1.60
H 2.07 -1.36 -1.93
H 2.58 -0.13 -2.94
H -1.51 0.78 -1.18
H -2.95 -0.96 -0.52
H -2.58 -0.40 1.10
H -1.72 -1.79 0.42
H 2.07 -0.90 0.22
H -0.43 -1.37 1.99
H 1.30 -1.64 2.35
H -0.19 2.18 2.08
H -1.20 0.70 2.46
H -0.80 1.00 0.76

24
product, -15.1 kcal/mol relative to the reactant
C -0.02 0.43 -2.97
C 0.76 0.15 -1.92
N 2.13 -0.11 -2.08
C 0.24 0.02 -0.54
C -1.16 0.51 -0.27
C -2.22 -0.58 -0.47
C 1.00 -0.54 0.41
C 0.60 -0.75 1.84
N 1.33 0.18 2.70
C 0.64 0.92 3.45
H 0.39 0.52 -3.97
H -1.09 0.53 -2.87
H 2.71 0.34 -1.38
H 2.46 0.12 -3.01
H -1.37 1.36 -0.92
H -2.18 -0.99 -1.47
H -3.22 -0.19 -0.29
H -2.05 -1.41 0.23
H 1.99 -0.91 0.15
H -0.48 -0.66 1.98
H 0.90 -1.75 2.14
H 1.14 1.63 4.11
H -0.45 0.88 3.48
H -1.22 0.88 0.75

Bond lengths, start to saddle to product (Å; atoms in order): C7-N9 1.48, 2.03, 2.42; C10-H24 1.09, 1.26, 3.28; C5-H24 3.39, 1.52, 1.09